Calculated start, saddle point and product (gas phase, electronic energies; ±0.4 kcal/mol)

C#CCl.C[S-] → [CH-]=C(Cl)SC (addition)

9
reactant, positions in Å
C -1.26 -0.39 1.80
C -1.83 0.38 1.07
Cl -0.56 -1.42 2.84
H -2.26 1.05 0.37
C 1.07 0.15 -1.26
S 1.77 -0.99 -0.02
H 0.09 0.53 -0.95
H 1.71 1.02 -1.42
H 0.93 -0.34 -2.23

9
transition state, 1.3 kcal/mol above the reactant
C -0.86 -0.47 1.57
C -1.65 0.29 1.04
Cl -0.38 -1.49 2.79
H -2.04 0.96 0.31
C 0.88 0.22 -1.20
S 1.50 -0.90 0.09
H -0.10 0.61 -0.91
H 1.55 1.07 -1.34
H 0.77 -0.29 -2.16

9
product, -13.3 kcal/mol relative to the reactant
C -0.46 -0.51 1.26
C -1.58 0.16 1.18
Cl -0.10 -1.59 2.69
H -1.68 0.77 0.28
C 0.67 0.31 -1.16
S 1.05 -0.74 0.25
H -0.30 0.77 -0.97
H 1.42 1.10 -1.26
H 0.63 -0.27 -2.08

Changing bonds at start, saddle and product (Å; atoms numbered as listed): C1-S6 3.58, 2.82, 1.83